Easiest reactions found, calculated (electronic energies, gas phase; reactants and products apart; closed-shell steps only)

reaction, reaction energy, barrier (kJ/mol)
C1=C(C2CCC2)CC1.C=CC=C>>C=C[C@H](C)[C@@]1(C2CCC2)C=CC1,-81 ± 2,148 ± 2
C1=NS1>>N#CS,-159 ± 1,114 ± 9
C1=NS1>>[C-]#[N+]S,-32 ± 1,151 ± 1
[N-]=[N+]=Nc1ncccc1C(N)=O>>N#N.Nc1onc2ncccc12,-22 ± 4,155 ± 4
[N-]=[N+]=Nc1ncccc1C(N)=O>>N=C=O.[N-]=[N+]=Nc1ccccn1,77 ± 4,340 ± 4
CC[C@H]1SCSN[C@]1(C)CC>>[CH2-][S+]1SNC(C)(CC)C1CC,169 ± 3,228 ± 9
CC[C@H]1SCSN[C@]1(C)CC>>CC[C@@H](SC=S)[C@](C)(N)CC,15 ± 3,248 ± 3
CC[C@H]1SCSN[C@]1(C)CC>>CC[C@H](C)[C@]1(CC)NSCS1,23 ± 3,380 ± 3
CC[C@H]1SCSN[C@]1(C)CC>>CC.CCC1SCSN=C1C,66 ± 3,418 ± 3
C#N.FC1=CCC1>>N=CC1CC=C1F,-35 ± 2,155 ± 2
C#N.FC1=CCC1>>N=CC1(F)C=CC1,-33 ± 2,165 ± 2
C#N.FC1=CCC1>>C=NC1CC=C1F,-7 ± 2,196 ± 2
C#N.FC1=CCC1>>C=NC1(F)C=CC1,-25 ± 2,196 ± 2
C#N.FC1=CCC1>>F/C=N\C1=CCC1,-54 ± 2,302 ± 2
C[C@H]1CO[C@]1(C)C(C)(C)C>>C=C(C(C)CO)C(C)(C)C,-18 ± 2,250 ± 2
C[C@H]1CO[C@]1(C)C(C)(C)C>>C[C-]1C[OH+]C1(C)C(C)(C)C,370 ± 2,391 ± 2
CC/C(P)=C(/C)SC>>C.C/C=C(\P)C(C)=S,53 ± 2,281 ± 2
Cc1cccnc1C>>C=C1N=CCC=C1C,117 ± 2,363 ± 2
Cc1cccnc1C>>Cc1cc[c-][nH+]c1C,185 ± 2,369 ± 2
Cc1cccnc1C>>C=C1C=CCN=C1C,115 ± 2,378 ± 2